Halogen transfer, calculated (gas phase, no zero-point energy; relative to the pair in contact; products in contact; from a machine-learned potential, ±0.7 kcal/mol)

reaction energy, barrier in kcal/mol
CCCS(=O)(=O)Cl.[CH2-]C#N → CCCS(=O)[O-].N#CCCl: -11.2, 1.3
O=S(=O)(Cl)CBr.[C-]#N → N#CCl.O=S([O-])CBr: -5.8, 7.4
CC#CCS(=O)(=O)Cl.C[S-] → CC#CCS(=O)[O-].CSCl: -2.1, 9.8
CS(=O)(=O)Cl.[C-]#N → CS(=O)[O-].N#CCl: +3.4, 10.1
C=C(C)CS(=O)(=O)Cl.[C-]#N → C=C(C)CS(=O)[O-].N#CCl: +3.0, 11.5
CP(C)CS(=O)(=O)Cl.[C-]#N → CP(C)CS(=O)[O-].N#CCl: +6.5, 14.5